Computed reactions, easiest found (gas phase, electronic energies; reactants and products apart; from a machine-learned potential, ±2 kJ/mol)

**CCC(=O)C(=O)C1C=C1O**

| product | reaction energy (kJ/mol) | barrier (kJ/mol) |
|---|---|---|
| CCC(=O)/C(O)=C/C=C=O | -182 | 74 |
| C/C=C1\O[C@H]2[C@H](O)[C@H]2C1=O | -94 | 222 |
| CCC(=O)C(=O)CC=C=O | -162 | 239 |

---

**C=NC(C)(F)B(C)O**

| product | reaction energy (kJ/mol) | barrier (kJ/mol) |
|---|---|---|
| CB1OCNC1(C)F | -18 | 164 |
| C=NC(=C)F.CBO | 143 | 261 |
| C=[NH+][B-](C)(O)C(=C)F | 52 | 262 |

---

**C=C1CC(F)C1.N=C=NP=O**

| product | reaction energy (kJ/mol) | barrier (kJ/mol) |
|---|---|---|
| C[C@@]1(N=C=NP=O)C[C@@H](F)C1 | -108 | 103 |
| C[C@@]1(N(C#N)P=O)C[C@@H](F)C1 | -118 | 118 |
| N=C(CC1=CC(F)C1)NP=O | -100 | 120 |
| N#CN(C[C@@H]1C[C@H](F)C1)P=O | -112 | 138 |
| C[C@@]1(N(C#N)P=O)C[C@H](F)C1 | -121 | 141 |